Calculated reaction path (gas phase, electronic energies; from a machine-learned potential, ±0.5 kcal/mol)

NC1(C(=O)C#CO)CCS1 → N=C(CCS)C(=O)C#CO

17
reactant, positions in Å
N -1.554 -0.644 -0.325
C -0.445 -0.100 0.373
C 0.863 -0.487 -0.295
O 1.815 -0.896 0.333
C 0.902 -0.298 -1.729
C 0.913 -0.167 -2.928
O 0.877 -0.009 -4.220
C -0.424 -0.322 1.883
C 0.159 1.044 2.263
S -0.301 1.768 0.642
H -2.423 -0.278 0.037
H -1.507 -0.457 -1.319
H 1.738 -0.219 -4.598
H 0.154 -1.190 2.196
H -1.451 -0.414 2.236
H -0.310 1.545 3.103
H 1.238 1.028 2.381

17
transition state, 33 kcal/mol above the reactant
N -1.500 -0.278 -0.410
C -0.425 -0.423 0.353
C 0.892 -0.622 -0.234
O 1.879 -0.747 0.487
C 0.965 -0.647 -1.678
C 1.026 -0.681 -2.882
O 1.043 -0.714 -4.185
C -0.536 -0.226 1.802
C -0.024 1.219 2.117
S -0.690 2.418 0.977
H -2.304 0.180 -0.002
H -1.369 -0.162 -1.405
H 1.951 -0.804 -4.494
H 0.085 -0.942 2.337
H -1.571 -0.325 2.123
H -0.232 1.477 3.155
H 1.059 1.179 1.973

17
product, 2 kcal/mol relative to the reactant
N -1.446 -0.292 -0.686
C -0.504 -0.412 0.163
C 0.934 -0.659 -0.248
O 1.818 -0.746 0.578
C 1.185 -0.784 -1.666
C 1.425 -0.906 -2.842
O 1.617 -1.027 -4.121
C -0.752 -0.275 1.633
C -0.400 1.131 2.129
S -1.600 2.399 1.636
H -1.770 1.968 0.380
H -1.080 -0.388 -1.636
H 2.552 -1.177 -4.300
H -0.124 -0.989 2.165
H -1.800 -0.489 1.830
H -0.408 1.143 3.217
H 0.599 1.410 1.802

Bond lengths, start to saddle to product (Å; atoms in order): N1–H11 1.01, 1.01, 2.52; C2–S10 1.89, 2.92, 3.36; S10–H11 3.01, 2.93, 1.34


C=CCC1OC1(C)C → C=C/C=C/C(C)(C)O

20
reactant, positions in Å
C -1.538 -1.496 2.823
C -1.567 -0.818 1.678
C -0.561 -0.971 0.579
C 0.141 0.334 0.314
O -0.616 1.344 -0.371
C 0.565 0.819 -1.004
C 0.321 0.038 -2.264
C 1.706 1.795 -1.075
H -2.287 -1.346 3.587
H -0.763 -2.226 3.024
H -2.353 -0.091 1.504
H 0.179 -1.724 0.860
H -1.057 -1.308 -0.329
H 0.685 0.722 1.171
H 0.167 0.729 -3.093
H 1.183 -0.586 -2.501
H -0.560 -0.592 -2.185
H 1.556 2.491 -1.900
H 2.648 1.271 -1.239
H 1.776 2.364 -0.150

20
transition state, 59 kcal/mol above the reactant
C -1.648 -2.049 2.478
C -1.261 -0.872 1.978
C -0.568 -0.699 0.700
C 0.177 0.475 0.438
O -0.889 1.214 -0.951
C 0.490 0.833 -0.964
C 0.824 -0.276 -1.935
C 1.382 2.040 -1.144
H -2.175 -2.111 3.417
H -1.449 -2.974 1.953
H -1.482 0.034 2.533
H -0.284 -1.598 0.168
H -1.232 0.052 -0.223
H 0.222 1.284 1.157
H 0.784 0.122 -2.948
H 1.830 -0.659 -1.754
H 0.115 -1.097 -1.870
H 1.226 2.446 -2.143
H 2.433 1.774 -1.037
H 1.130 2.813 -0.420

20
product, -13 kcal/mol relative to the reactant
C -0.503 -2.234 2.802
C -0.528 -1.002 2.284
C -0.251 -0.712 0.886
C -0.274 0.525 0.373
O -1.160 1.633 -1.539
C -0.015 0.911 -1.057
C 0.258 -0.276 -1.966
C 1.126 1.913 -1.123
H -0.717 -2.413 3.844
H -0.269 -3.093 2.186
H -0.766 -0.155 2.919
H -0.011 -1.560 0.255
H -1.927 1.067 -1.429
H -0.516 1.360 1.025
H 0.380 0.082 -2.986
H 1.165 -0.801 -1.669
H -0.572 -0.983 -1.945
H 1.251 2.255 -2.150
H 2.055 1.460 -0.782
H 0.902 2.775 -0.498

Changing bonds at start, saddle and product (Å; atoms numbered as listed): C3–H13 1.09, 1.36, 3.37; C4–O5 1.44, 1.90, 2.38; O5–H13 2.69, 1.41, 0.96